Calculated relative energies of isomers, eV (gas phase, no zero-point energy; best shapes found; machine-learned potential)

| isomer | energy |
|---|---|
| O=C1CCC=NS1 | 0.00 |
| O=C1CC/C1=N/S | 1.17 ± 0.09 |
| O=C1CCC1N=S | 1.96 ± 0.09 |

| isomer | energy |
|---|---|
| O=C(F)NBr | 0.00 |
| O=C(Br)NF | 1.63 ± 0.02 |
| FC1(Br)NO1 | 2.15 ± 0.02 |
| [O-]/[NH+]=C(\F)Br | 2.46 ± 0.02 |

| isomer | energy |
|---|---|
| NN=C=C=CC=O | 0.00 |
| N=NC#C/C=C/O | 0.37 ± 0.02 |
| NN=C=C=C=CO | 0.83 ± 0.02 |
| N[N+]#CC=C=C[O-] | 1.86 ± 0.02 |

| isomer | energy |
|---|---|
| C=CC(=O)N(C)CF | 0.00 |
| C=C(C=O)N(C)CF | 0.57 ± 0.02 |
| CN(CF)[C@@]12C[C@@H]1O2 | 3.07 ± 0.02 |

| isomer | energy |
|---|---|
| C=C(C)C#CC(C)C(C)=O | 0.00 |
| CC(=O)C1CC1=C=C(C)C | 0.68 ± 0.02 |
| C=C1OC[C@@H](C)C#C[C@H]1C | 1.36 ± 0.02 |

| isomer | energy |
|---|---|
| C=CC1(C(C)=O)CC1 | 0.00 |
| C/C(O)=C\C=C1CC1 | 0.81 ± 0.02 |
| CC1(O)C=CC12CC2 | 0.97 ± 0.01 |
| C[C@@]12O[C@@H]1CC21CC1 | 1.45 ± 0.01 |
| CCC1=C=CC1(C)O | 3.66 ± 0.09 |